Computed reactions, easiest found (gas phase, no zero-point energy; reactants and products apart; closed-shell steps only)

Reactions of C=C(OC/C=C/C)SC=S

| product | barrier (eV) | reaction energy (eV) | kind |
|---|---|---|---|
| C=CC(C)CC(=O)SC=S | 0.99 ± 0.03 | -1.09 ± 0.03 | [3,3] sigmatropic shift |
| C/C=C/COC(=S)CC=S | 1.60 ± 0.03 | -0.46 ± 0.03 | [1,3] shift of a group |
| CCC1C=C(SC=S)OC1 | 4.00 ± 0.03 | -0.76 ± 0.03 |  |

* * *

Reactions of C#C/C=C(\C=C)CC

| product | barrier (eV) | reaction energy (eV) | kind |
|---|---|---|---|
| CCC1=CCC=C=C1 | 1.69 ± 0.01 | 0.53 ± 0.01 | ring closure (ring of 6) |
| CC[C@@]12C=C=C[C@@H]1C2 | 2.87 ± 0.09 | 2.02 ± 0.09 |  |
| C=C1C=C=CC1CC | 3.27 ± 0.09 | 1.48 ± 0.09 |  |
| C=C=C/C(C=C)=C/C | 3.46 ± 0.01 | 0.09 ± 0.01 | [1,5] hydrogen shift |
| CCC1=CC2=CC2C1 | 3.62 ± 0.01 | 1.11 ± 0.01 |  |
| C=C=CC1(C=C)CC1 | 3.73 ± 0.02 | 0.51 ± 0.01 |  |

* * *

Reactions of CC1CCOCO1

| product | barrier (eV) | reaction energy (eV) | kind |
|---|---|---|---|
| C=CCCOCO | 3.16 ± 0.01 | 0.72 ± 0.01 |  |
| C/C=C/COCO | 3.55 ± 0.01 | 0.62 ± 0.01 |  |
| C=CCCO.C=O | 3.60 ± 0.01 | 1.38 ± 0.01 | loss of formaldehyde |
| C=O.CC1CCO1 | 3.76 ± 0.01 | 1.69 ± 0.01 | loss of formaldehyde |
| CCCCOC=O | 3.93 ± 0.09 | -0.52 ± 0.01 |  |
| CCC(C)OC=O | 3.93 ± 0.09 | -0.68 ± 0.01 |  |
| C[C@@H]1OCO[C@@H]1C | 4.25 ± 0.01 | 0.08 ± 0.01 |  |

* * *

Reactions of CN1CC(OF)C1=C=C=S

| product | barrier (eV) | reaction energy (eV) | kind |
|---|---|---|---|
| CN(C#C[C]SF)CC=O | 0.74 ± 0.03 | -2.19 ± 0.03 |  |
| CN1CC(F)OC1=C=C=S | 0.95 ± 0.09 | -4.38 ± 0.03 |  |
| CN1C[O+]=C=C1C#C[S-].F | 1.63 ± 0.03 | -1.53 ± 0.04 | loss of hydrogen fluoride |

* * *

Reactions of C1=NSCC1.NCCNN

| product | barrier (eV) | reaction energy (eV) | kind |
|---|---|---|---|
| NNCCNC1CCSN1 | 1.67 ± 0.03 | -0.52 ± 0.03 | addition |
| NCCN(N)C1CCSN1 | 1.69 ± 0.03 | -0.49 ± 0.03 | addition |
| NCCNNC1CCSN1 | 1.90 ± 0.03 | -0.39 ± 0.03 | addition |

* * *

Reactions of C#COC=S.CC(=N)Cl

| product | barrier (eV) | reaction energy (eV) | kind |
|---|---|---|---|
| C#COC([S-])/[NH+]=C(/C)Cl | 0.68 ± 0.03 | 0.57 ± 0.03 | addition |
| C#COC(S)NC(=C)Cl | 1.37 ± 0.03 | -0.17 ± 0.03 | addition |
| C=C(Cl)NC(=C)OC=S | 1.73 ± 0.03 | -1.63 ± 0.03 | addition |
| C=C(Cl)N/C=C/OC=S | 1.96 ± 0.03 | -1.59 ± 0.03 | addition |

* * *

Reactions of C=C(OC)C1=NNO1.C=C=C=CSS

| product | barrier (eV) | reaction energy (eV) | kind |
|---|---|---|---|
| C#C/C(=C\SS)C(C)(OC)C1=NNO1 | 1.49 ± 0.04 | -1.32 ± 0.04 | addition |
| C=C(C#CSS)C(C)(OC)C1=NNO1 | 1.49 ± 0.04 | -1.24 ± 0.04 | addition |
| C=C(OC)[C@@]12ONN1CC#C[C@@H]2SS | 1.49 ± 0.04 | 0.75 ± 0.04 | [4+2] cycloaddition |

* * *

Reactions of C[SiH2]CPC[SiH3]

| product | barrier (eV) | reaction energy (eV) | kind |
|---|---|---|---|
| C=PC[SiH2]C.[SiH4] | 2.81 ± 0.02 | 1.37 ± 0.02 |  |
| C=[PH]=C[SiH2]C.[SiH4] | 3.53 ± 0.02 | 2.64 ± 0.02 |  |
| CPC[SiH2]C[SiH3] | 3.74 ± 0.02 | -0.05 ± 0.02 |  |
| C[SiH](C)PC[SiH3] | 4.09 ± 0.09 | -0.46 ± 0.02 |  |
| C[SiH2]CP[SiH2]C | 4.11 ± 0.09 | -0.46 ± 0.02 |  |

* * *

Reactions of C[C@@]1(S)ON[C@@H]1S

| product | barrier (eV) | reaction energy (eV) | kind |
|---|---|---|---|
| CC(=S)C(S)NO | 1.38 ± 0.02 | -0.41 ± 0.02 |  |
| CC(=O)S.N=CS | 1.62 ± 0.09 | -1.80 ± 0.02 | retro-[2+2] cycloaddition |
| CC(=[SH+])C(S)N[O-] | 1.82 ± 0.09 | 1.04 ± 0.09 | ring opening |

* * *

Reactions of ClC[C@@]12CO[C@]1(Cl)C2

| product | barrier (eV) | reaction energy (eV) | kind |
|---|---|---|---|
| C=C(CCl)CC(=O)Cl | 1.28 ± 0.09 | -1.89 ± 0.02 |  |
| C=C1OCC1(Cl)CCl | 2.26 ± 0.09 | -0.67 ± 0.02 |  |
| O=C(Cl)C1(CCl)CC1 | 2.65 ± 0.02 | -1.66 ± 0.02 |  |
| ClCC1=C(Cl)OCC1 | 3.37 ± 0.03 | -1.44 ± 0.02 |  |

* * *

Reactions of OC1C=NC(Cl)=C1

| product | barrier (eV) | reaction energy (eV) | kind |
|---|---|---|---|
| OC1=CC(Cl)=NC1 | 1.03 ± 0.02 | -0.62 ± 0.02 | [1,5] hydrogen shift |
| OC1=CN=C(Cl)C1 | 1.24 ± 0.02 | -0.40 ± 0.02 | [1,5] hydrogen shift |
| OC1C=CC(Cl)=N1 | 1.60 ± 0.02 | -0.39 ± 0.02 | [1,5] shift of a group |
| OC1C=CN=C1Cl | 2.48 ± 0.02 | -0.09 ± 0.02 | [1,5] shift of a group |

* * *

Reactions of NC(=C=C=NCCBr)CO

| product | barrier (eV) | reaction energy (eV) | kind |
|---|---|---|---|
| N=C(C=C=NCCBr)CO | 1.93 ± 0.03 | -0.58 ± 0.03 | [1,3] hydrogen shift |
| Br.C=CN=C=C=C(N)CO | 2.52 ± 0.03 | 0.76 ± 0.03 | loss of hydrogen bromide |
| N/C(C#CNCCBr)=C\O | 2.67 ± 0.03 | 0.00 ± 0.03 | [1,5] hydrogen shift |
| C=O.NC=C=C=NCCBr | 4.12 ± 0.03 | 1.00 ± 0.03 | loss of formaldehyde |